Calculated reactions (electronic energies, gas phase; closed-shell steps only; ±0.7 kcal/mol)

C[C@]1(ON)CC[CH2:2][C@@H:1](C)[O:3]1>>CC(CC/[CH:2]=[CH:1]/C)(ON)[OH:3]
broken C1-O3, C2-H4; formed O3-H4
activation energy 79.2 kcal/mol, ΔE 10.6 kcal/mol